Isomers, calculated energies in kJ/mol (electronic energies, gas phase; best shapes found; machine-learned potential)

| isomer | energy |
|---|---|
| CC1=CCC(N=O)=C1 | 0 |
| CC1=CC(N=O)=CC1 | 9 ± 9 |
| CC1=CC(N=O)C=C1 | 32 ± 9 |
| O/N=C1/CC=C2CC21 | 166 ± 9 |

| isomer | energy |
|---|---|
| C=N[Si]1(Br)CSC=N1 | 0 |
| Br[C@@H]1S[C@@H]2C=N[Si@H]1N2 | 164 ± 2 |
| C=N[Si@H]1N=CS[C@H]1Br | 171 ± 2 |
| SC(Br)[SiH]1N=CC=N1 | 196 ± 2 |
| [C-]#[N+][Si@H](N=C)[C@@H](S)Br | 219 ± 2 |

| isomer | energy |
|---|---|
| C=CSCCC(=O)N(C)C | 0 |
| CN(C)C(=S)CCCC=O | 0 |
| C=COC1(N(C)C)CCS1 | 122 ± 3 |

| isomer | energy |
|---|---|
| C/C=C1\CC(C=S)=C(O)C1=S | 0 |
| C/C=C1\C/C(=C/S)C(=O)C1=S | 33 ± 3 |
| CCC1=CC(C=S)=C(O)C1=S | 35 ± 3 |

| isomer | energy |
|---|---|
| NCC1=CCC(N)CO1 | 0 |
| NCC#CCC(N)CO | 117 ± 3 |
| NCC#CCC([NH3+])[CH-]O | 403 ± 3 |

| isomer | energy |
|---|---|
| CN/N=C/CC(C)=C=O | 0 |
| C/N=N/CCC(C)=C=O | 5 ± 3 |
| CN/N=C\CC(C)=C=O | 5 ± 3 |
| C/N=N/C1CC(C)=C1O | 31 ± 3 |
| C=NNC1CC(C)=C1O | 44 ± 3 |